Calculated reaction energies (gas phase, no zero-point energy; reactants and products apart; from a machine-learned potential, ±2 kJ/mol)

Start: CC1=NCC1S.C[C@@H]1[C@@H]2C(=O)[C@H]12
- CC1=NC[C@H]1SC(=O)[C@@H]1C[C@@H]1C: reaction energy -222 kJ/mol

---

Start: BO.C[Si](C)(C)[SiH2]Cl
- [BH3-][OH+][SiH](Cl)[Si](C)(C)C: reaction energy -15 kJ/mol
- C[Si](C)(C)[SiH2][OH+][BH2-]Cl: reaction energy -6 kJ/mol
- BO[SiH2][Si](C)(C)C.Cl: reaction energy 19 kJ/mol
- C[Si](C)(C)[SiH](Cl)BO.[H][H]: reaction energy 24 kJ/mol
- C[Si](C)(C)[SiH3].OBCl: reaction energy -3 kJ/mol
- BO[SiH](Cl)[Si](C)(C)C.[H][H]: reaction energy -76 kJ/mol
- C[Si](C)(CBO)[SiH2]Cl.[H][H]: reaction energy -3 kJ/mol